Calculated reactions and barriers (electronic energies, gas phase; relative to separate molecules; products apart, ions in contact; from a machine-learned potential, ±0.6 kcal/mol)

CC(=[S:1])[C@H:2]1[SiH2][N:3]1[C@H:4](C)O>>C/C([SH:1])=[CH:2]\[SiH2]/[N:3]=[C:4](/C)O
broken C2–N3, C4–H5; formed S1–H5
Ea = 31.5 kcal/mol   energy change -34.9 kcal/mol

CC(=S)[C@H]1[SiH2][N:1]1[C@H:2](C)[OH:3]>>CC(=S)C1[SiH2][NH:1]1.C[CH:2]=[O:3]
broken N1–C2, O3–H4; formed N1–H4
Ea = 50.1 kcal/mol   energy change 11.5 kcal/mol

C[C@H](O)N1[SiH2][C@@H]1C([CH3:1])=[S:2]>>C[C@H](O)N1[SiH2][C@@H]1C(=[CH2:1])[SH:2]
broken C1–H3; formed S2–H3
Ea = 59.6 kcal/mol   energy change 7.5 kcal/mol

CC(=S)[C@H]1[SiH2]N1[C@H:1]([CH3:2])[OH:3]>>CC(=S)C1[SiH2]N1[CH:1]=[CH2:2].[OH2:3]
broken C1–O3, C2–H4; formed O3–H4
Ea = 61.1 kcal/mol   energy change 14.9 kcal/mol


C[S+](CC1C(=O)NC(=O)/[C:1]1=C(/[O-])O)[CH3:2]>>C[S+](CC1C(=O)NC(=O)[CH:1]1C(=O)O)[CH2-:2]
broken C2–H3; formed C1–H3
Ea = 31.5 kcal/mol   energy change 18.6 kcal/mol


CC(Cl)(O[NH:1]C)O[CH:2]=[O:3]>>C[C@]1(Cl)O[N:1](C)[C@@H:2]([OH:3])O1
broken N1–H4; formed N1–C2, O3–H4
Ea = 34.0 kcal/mol   energy change -4.2 kcal/mol

CNO[C:1](OC=O)([CH3:2])[Cl:3]>>CNO[C:1](OC=O)=[CH2:2].[ClH:3]
broken C1–Cl3, C2–H4; formed Cl3–H4
Ea = 38.0 kcal/mol   energy change 21.2 kcal/mol

CNO[C:1](Cl)([CH3:2])[O:3]C=[O:4]>>C(=[O:3])[OH:4].CNO[C:1](Cl)=[CH2:2]
broken C1–O3, C2–H5; formed O4–H5
Ea = 39.5 kcal/mol   energy change 19.5 kcal/mol

CN[O:1][C:2](C)(Cl)[O:3][CH:4]=O>>CN[O:1][CH:4]=O.C[C:2](Cl)=[O:3]
broken O1–C2, O3–C4; formed O1–C4
Ea = 42.8 kcal/mol   energy change -0.5 kcal/mol

CC(Cl)(OC=O)[O:3][NH:2][CH3:1]>>CC(Cl)(OC=O)[OH:3].[CH2:1]=[NH:2]
broken C1–H4, N2–O3; formed O3–H4
Ea = 57.6 kcal/mol   energy change -22.8 kcal/mol

C[C:4](OC=O)([O:3][NH:2][CH3:1])[Cl:5]>>C[C:4](OC=O)=[O:3].[CH2:1]=[NH2+:2].[Cl-:5]
broken C1–H6, N2–O3, C4–Cl5; formed N2–H6
Ea = 59.0 kcal/mol   energy change -33.3 kcal/mol


C[N:1](C)[C:2](C)(C)[O:3][SiH:4](O)F>>C[C:2](C)=[O:3].C[N:1](C)[SiH:4](O)F
broken N1–C2, O3–Si4; formed N1–Si4
Ea = 31.3 kcal/mol   energy change 21.5 kcal/mol

CC(C)([N:2](C)[CH3:1])[O:3][SiH:4](O)F>>CC(C)([N:2](C)[SiH:4](O)F)[O:3][CH3:1]
broken C1–N2, O3–Si4; formed C1–O3, N2–Si4
Ea = 94.9 kcal/mol   energy change 17.4 kcal/mol


C[C@](F)(Br)C[O:3][C@H:1](C)[OH:2]>>CC(F)(Br)C[OH:3].C[CH:1]=[O:2]
broken C1–O3, O2–H4; formed O3–H4
Ea = 47.6 kcal/mol   energy change 12.7 kcal/mol

C[C@H](O)OC[C@:1](F)([CH3:2])[Br:3]>>CC(O)OC[C:1](F)=[CH2:2].[BrH:3]
broken C1–Br3, C2–H4; formed Br3–H4
Ea = 51.7 kcal/mol   energy change 23.4 kcal/mol

C[C@H](O)O[CH2:1][C@@:2](C)(F)[Br:3]>>CC(O)O/[CH:1]=[C:2](\C)F.[BrH:3]
broken C1–H4, C2–Br3; formed Br3–H4
Ea = 52.1 kcal/mol   energy change 22.3 kcal/mol

C[C@H](O)O[CH2:1][C@:2](C)(Br)[F:3]>>CC(O)O/[CH:1]=[C:2](\C)Br.[FH:3]
broken C1–H4, C2–F3; formed F3–H4
Ea = 67.8 kcal/mol   energy change 14.4 kcal/mol

C[C@](F)(Br)CO[C@H:2]([CH3:1])[OH:3]>>CC(F)(Br)CO[CH:2]=[CH2:1].[OH2:3]
broken C1–H4, C2–O3; formed O3–H4
Ea = 70.6 kcal/mol   energy change 22.9 kcal/mol


C/N=C/O[CH:3]=[S:4].N/C(=[C:1](/N)O)[SH:2]>>C/N=C/O[C@@H:3]([C@:1](N)(O)C(N)=[S:2])[SH:4]
broken S2–H5; formed C1–C3, H5–S4
Ea = 12.8 kcal/mol   energy change -31.1 kcal/mol

C/[N:3]=[CH:4]/OC=S.N/C(=[C:1](/N)O)[SH:2]>>C[NH:3][C@@H:4](OC=S)[C@:1](N)(O)C(N)=[S:2]
broken S2–H5; formed C1–C4, H5–N3
Ea = 13.6 kcal/mol   energy change -31.1 kcal/mol

C/N=C/O[CH:3]=[S:4].N/[C:2](S)=C(\O)[NH2:1]>>C/N=C/O[C@@H:3]([C@:2](N)(S)C(O)=[NH:1])[SH:4]
broken N1–H5; formed C2–C3, H5–S4
Ea = 17.0 kcal/mol   energy change -19.1 kcal/mol

C/N=C/O[CH:3]=[S:4].N/C([OH:1])=[C:2](/N)S>>C/N=C/O[CH2:3][S:4][C:2](N)(S)C(N)=[O:1]
broken O1–H5; formed C2–S4, H5–C3
Ea = 20.4 kcal/mol   energy change -33.1 kcal/mol